Calculated reactions, lowest barriers found (gas phase, electronic energies; from a machine-learned potential, ±0.5 kcal/mol)

reactant: O=CC#COC#CO
product: O=C=C1O/C1=C\C=O
barrier: 45 kcal/mol
reaction energy: -40 kcal/mol